Computed reactions and their energies (gas phase, electronic energies; products apart; closed-shell steps only; ±0.8 kcal/mol)

{
 "reactant": "CO[C]Cc1ccc(N)cc1",
 "reactions_kcal_mol": [
  {
   "product": "CO[C]CC1=CCC(=N)C=C1",
   "reaction_energy": 27.0,
   "type": "hydrogen shift"
  },
  {
   "product": "C=C1CC=C(N)[C@H]2C[C@@H]12.[C-]#[O+]",
   "reaction_energy": -24.5,
   "type": "loss of carbon monoxide"
  }
 ]
}